Lowest calculated barriers found (gas phase, electronic energies; reactants and products apart; closed-shell steps only; machine-learned potential)

**CC1(Cl)CC=N1.S=NC1CSC1**
1. CC1(Cl)CCN1SN=C1CSC1; activation energy 0.45 ± 0.09 eV; reaction energy -1.77 ± 0.09 eV  (addition)

**COOSSC1=CCC1Cl**
1. COS(=O)SC1=CCC1Cl; activation energy 0.40 ± 0.09 eV; reaction energy -2.36 ± 0.03 eV  ([1,2] shift of a group)
2. C=C/C(=C/Cl)SSOOC; activation energy 1.37 ± 0.03 eV; reaction energy -0.25 ± 0.03 eV  (ring opening)

**CS(=O)(=O)[SiH2]CCc1ccccc1**
1. CS(=O)(=O)[Si@H]1CCC2=CCC=C[C@H]21; activation energy 2.46 ± 0.04 eV; reaction energy 0.51 ± 0.04 eV
2. C=S(=O)(O)[SiH2]CCc1ccccc1; activation energy 2.58 ± 0.04 eV; reaction energy 1.94 ± 0.04 eV  ([1,3] hydrogen shift)
3. CS(=O)(=O)[Si@H]1CCC2=C[C@H]1C=CC2; activation energy 2.89 ± 0.04 eV; reaction energy 2.01 ± 0.04 eV
4. CS1(=O)=[SiH]CCC2C=CC=CC2O1; activation energy 3.81 ± 0.05 eV; reaction energy 2.73 ± 0.04 eV

**C/C=C(/CC)NCNS**
1. CCC1(CC)NCNS1; activation energy 1.61 ± 0.03 eV; reaction energy -0.75 ± 0.03 eV
2. C=NS.CCC(=N)CC; activation energy 2.03 ± 0.03 eV; reaction energy 0.46 ± 0.03 eV
3. C/C=C(\N)CC.C=NS; activation energy 2.31 ± 0.03 eV; reaction energy 0.61 ± 0.03 eV
4. C=N/C(=C\C)CC.NS; activation energy 2.59 ± 0.03 eV; reaction energy 0.77 ± 0.03 eV
5. C/C=C(/[CH-]C)[NH2+]CNS; activation energy 3.28 ± 0.03 eV; reaction energy 2.67 ± 0.03 eV  ([1,3] hydrogen shift)
6. CCC(CC)=NCNS; activation energy 3.33 ± 0.03 eV; reaction energy -0.10 ± 0.03 eV

**C=CSC1NCCC(=O)ON1**
1. CC=S.O=C1CCN=CNO1; activation energy 1.52 ± 0.03 eV; reaction energy 0.59 ± 0.03 eV
2. C=CSC(=N)NCCC(=O)O; activation energy 2.26 ± 0.03 eV; reaction energy -2.08 ± 0.03 eV
3. C=CSC(N=C)NOC(=C)O; activation energy 2.89 ± 0.03 eV; reaction energy 1.51 ± 0.03 eV

**C=COC(=C=C(C)N)CC**
1. CCC#CC(C)(N)CC=O; activation energy 1.34 ± 0.03 eV; reaction energy -0.50 ± 0.03 eV  ([3,3] sigmatropic shift)
2. C=CO.CCC#CC(C)=N; activation energy 1.75 ± 0.03 eV; reaction energy 0.49 ± 0.03 eV
3. C=C=O.CCC#CC(C)N; activation energy 1.97 ± 0.03 eV; reaction energy 0.47 ± 0.03 eV  (loss of ketene)
4. CC=C=C=C(C)N.CC=O; activation energy 2.20 ± 0.03 eV; reaction energy 0.54 ± 0.03 eV  (loss of acetaldehyde)
5. CCC1=C=C(C)NCCO1; activation energy 3.56 ± 0.03 eV; reaction energy -0.02 ± 0.03 eV
6. C=COC#CC(=C)N.CC; activation energy 4.17 ± 0.03 eV; reaction energy 1.51 ± 0.03 eV  (loss of ethane)